Calculated relative energies of isomers, kcal/mol (gas phase, no zero-point energy; best shapes found; from a machine-learned potential, ±0.6 kcal/mol)

CCC(=C=C=O)NCBr < CCC(=C=CBr)NC=O < CCC1=C=C(Br)OCN1
0.0, 0.8, 35.6

COCO/C(CCC(=O)O)=[S+]\C < C/[O+]=C/OC(CCC(=O)O)SC < COCO/C(=C\CC(O)=[OH+])SC < COC[OH+]/C(=C\CC(=O)O)SC < C=[O+]COC(CCC(=O)O)SC
0.0, 2.7, 18.0, 21.2, 27.8

FC1=C=CNC=C1 < C#C/C(F)=C\C=N < F[C]c1cc[nH]c1
0.0, 10.4, 13.0

NC1=CONBO1 < NC(=O)C1BNO1 < N=C(O)C1BNO1
0.0, 18.3, 30.7